Calculated start, saddle point and product (gas phase, electronic energies; machine-learned potential, ±0.8 kcal/mol)

C=C(CC)C(=O)C(CC)N=O → C=C1C(=O)C(CC)[NH+]([O-])C1C

Reactant (Å):
C -1.7 -1.1 1.9
C -1.0 -0.3 1.2
C -0.2 0.9 1.7
C -0.3 1.0 3.2
C -0.9 -0.6 -0.3
O -1.7 -1.2 -0.9
C 0.3 0.0 -1.1
C 0.3 -0.3 -2.6
C 1.4 0.3 -3.3
N 1.6 -0.5 -0.5
O 1.5 -1.7 -0.2
H -2.2 -1.9 1.4
H -1.8 -1.0 3.0
H 0.9 0.8 1.4
H -0.5 1.8 1.2
H -1.3 1.2 3.5
H 0.3 1.9 3.5
H 0.1 0.2 3.7
H 0.4 1.1 -0.9
H -0.7 -0.0 -3.0
H 0.3 -1.4 -2.7
H 1.4 1.4 -3.2
H 1.4 0.1 -4.4
H 2.4 -0.0 -3.0

Transition state (Å), 32.2 kcal/mol above it:
C -1.8 -1.2 1.7
C -1.2 -0.1 1.1
C -0.4 0.9 1.6
C 0.1 0.8 3.0
C -1.3 -0.2 -0.4
O -2.2 -0.6 -1.1
C 0.0 0.3 -1.1
C 0.3 -0.4 -2.4
C 1.6 0.1 -3.1
N 1.1 -0.0 -0.1
O 1.3 -1.3 0.1
H -2.3 -1.9 1.2
H -1.7 -1.2 2.8
H 0.9 0.6 0.8
H -0.5 1.9 1.2
H -0.7 0.9 3.7
H 0.8 1.5 3.3
H 0.6 -0.2 3.2
H 0.0 1.4 -1.2
H -0.6 -0.2 -3.0
H 0.4 -1.5 -2.2
H 1.5 1.2 -3.2
H 1.7 -0.3 -4.0
H 2.4 -0.0 -2.5

Product (Å), at -6.6 kcal/mol:
C -2.3 -0.9 1.8
C -1.4 -0.3 1.0
C -0.2 0.5 1.4
C 0.5 0.1 2.7
C -1.4 -0.4 -0.5
O -2.3 -0.9 -1.2
C -0.2 0.3 -1.0
C 0.4 -0.2 -2.3
C 1.7 0.6 -2.7
N 0.7 0.2 0.2
O 1.3 -1.0 0.2
H -3.2 -1.4 1.3
H -2.3 -0.8 2.9
H 1.4 0.9 0.1
H -0.4 1.5 1.4
H -0.2 0.2 3.5
H 1.4 0.7 2.8
H 0.8 -1.0 2.6
H -0.5 1.4 -1.1
H -0.4 -0.1 -3.0
H 0.6 -1.3 -2.1
H 1.5 1.6 -2.8
H 2.0 0.2 -3.6
H 2.4 0.4 -1.9

Bond lengths, start to saddle to product (Å; atoms in order): C3–H14 1.09, 1.55, 2.09; C3–N10 3.16, 2.46, 1.52; N10–H14 2.44, 1.13, 1.03


N#CN1C[C@]2(O)C[C@]12N=C=O → N#CN1CC(=O)C/C1=N\C=O

Reactant (Å):
N 0.7 -1.4 3.1
C 0.8 -0.7 2.2
N 0.9 0.1 1.1
C 0.1 1.4 1.0
C -0.5 0.9 -0.3
O -0.7 1.7 -1.4
C -1.2 -0.4 -0.1
C 0.3 -0.4 -0.2
N 1.2 -1.1 -1.1
C 1.0 -1.9 -1.9
O 0.9 -2.7 -2.8
H 0.8 2.2 0.9
H -0.6 1.5 1.8
H 0.1 2.1 -1.7
H -1.6 -0.8 -1.1
H -1.7 -0.7 0.8

Transition state (Å), 37.7 kcal/mol above it:
N 0.5 -1.1 3.5
C 0.7 -0.6 2.4
N 0.8 -0.0 1.2
C 0.2 1.3 0.9
C -0.7 0.8 -0.2
O -0.6 1.2 -1.4
C -1.2 -0.6 0.0
C 0.3 -0.8 0.0
N 1.1 -1.0 -1.0
C 0.9 -0.6 -2.2
O 1.1 -0.9 -3.4
H 0.9 2.0 0.5
H -0.4 1.6 1.8
H 0.3 0.6 -2.0
H -1.7 -1.1 -0.8
H -1.7 -0.8 1.0

Product (Å), at -38.8 kcal/mol:
N 2.5 -0.2 2.6
C 1.6 -0.0 1.8
N 0.6 0.3 1.0
C -0.4 1.3 1.3
C -1.3 1.3 0.1
O -2.2 2.1 -0.1
C -0.9 0.1 -0.8
C 0.3 -0.4 -0.2
N 1.2 -1.3 -0.6
C 0.9 -2.0 -1.7
O -0.2 -2.2 -2.2
H 0.1 2.3 1.4
H -0.9 1.2 2.2
H 1.8 -2.4 -2.2
H -0.8 0.4 -1.8
H -1.7 -0.6 -0.8

Bond lengths, start to saddle to product (Å; atoms in order): C5–C8 1.52, 1.87, 2.39; O6–H14 0.96, 1.20, 6.35; C10–H14 4.14, 1.40, 1.09


CS[C@@]1(C)C[C@@]1(O)CF → C=C(SC)C(C)(O)CF

Reactant (Å):
C 1.8 1.7 1.3
S 0.4 1.8 0.2
C 0.3 0.1 -0.3
C 1.2 -0.3 -1.4
C -0.0 -1.0 0.7
C -1.1 -0.6 -0.3
O -1.3 -1.5 -1.4
C -2.3 0.1 0.1
F -3.2 -0.8 0.5
H 2.0 2.7 1.7
H 2.7 1.4 0.7
H 1.7 1.0 2.1
H 1.0 0.3 -2.3
H 2.3 -0.1 -1.1
H 1.1 -1.3 -1.7
H -0.2 -0.7 1.8
H 0.5 -2.0 0.6
H -2.0 -2.1 -1.1
H -2.7 0.7 -0.7
H -2.1 0.8 1.0

Transition state (Å), 67.5 kcal/mol above it:
C 1.4 2.7 -0.4
S 0.0 1.7 -1.1
C 0.3 0.2 -0.4
C 1.6 -0.5 -0.2
C -0.3 -2.1 0.2
C -0.9 -0.8 -0.1
O -1.7 -0.7 -1.3
C -1.6 -0.2 1.1
F -2.8 -0.9 1.2
H 1.1 3.7 -0.6
H 2.3 2.5 -0.8
H 1.4 2.6 0.7
H 2.4 -0.1 -0.8
H 1.9 -0.6 0.9
H 1.2 -1.6 -0.3
H -0.3 -2.5 1.2
H -0.5 -2.9 -0.6
H -2.6 -1.1 -1.0
H -1.9 0.8 0.9
H -1.0 -0.3 2.0

Product (Å), at -8.0 kcal/mol:
C 1.5 2.7 -0.8
S 0.0 1.7 -1.1
C 0.4 0.2 -0.2
C 1.6 0.0 0.4
C -0.3 -2.2 0.2
C -0.7 -0.7 -0.1
O -1.5 -0.7 -1.3
C -1.6 -0.3 1.1
F -2.8 -1.0 1.1
H 1.3 3.6 -1.3
H 2.3 2.2 -1.3
H 1.6 2.9 0.2
H 2.4 0.7 0.4
H 1.8 -0.9 0.9
H 0.4 -2.5 -0.7
H 0.2 -2.3 1.1
H -1.2 -2.8 0.2
H -2.3 -1.1 -1.1
H -1.9 0.8 0.9
H -1.1 -0.4 2.0

Changing bonds at start, saddle and product (Å; atoms numbered as listed): C3–C5 1.52, 2.44, 2.54; C4–H15 1.09, 1.24, 3.01; C5–H15 2.71, 1.63, 1.09